Lowest calculated barriers found (electronic energies, gas phase; products apart; machine-learned potential, ±2 kJ/mol)

reaction, reaction energy, barrier (kJ/mol)
NC1=C=COCO1 >> C#CC(N)=O.C=O  -37  73
NC1=C=COCO1 >> N=C1C=COCO1  -180  109
NC1=C=COCO1 >> C=O.NC#CC=O  36  129